Isomers, calculated energies in kJ/mol (gas phase, electronic energies; best shapes found; machine-learned potential, ±1.8 kJ/mol)

| isomer | energy |
|---|---|
| C=C(C)C=C=S | 0 |
| C=C(C)C#CS | 61 |
| C=C=C=C(C)S | 89 |